Loss of hydrogen cyanide, calculated (gas phase, electronic energies; products apart; closed-shell steps only)

barrier, reaction energy in kcal/mol
CC(C=N)(CN)CO | C#N.CC(CN)CO | 105 ± 1 | +12 ± 1
BSC1C=CC=N1 | BSCC#C.C#N | 119 ± 2 | +42 ± 1
C=NN(P)C(C)(CO)OC | C#N.COC(C)(CO)N=[PH3] | 47 ± 1 | +5 ± 1
C=CC(N=C)SC | C#N.C/C=C/SC | 43 ± 1 | -2 ± 1
C=NN(P)C(C)(CO)OC | C#N.COC(C)(CO)NP | 67 ± 1 | -14 ± 1
CC1=CCC1C=N | C#N.CC1=CCC1 | 46 ± 1 | +11 ± 1
CC(Br)SC=N | C#N.CC(S)Br | 63 ± 1 | +11 ± 1
N=CC(Br)CO | C#N.OCCBr | 102 ± 1 | +8 ± 1
C=NOC(CC)(CC)C(C)=N | C#N.CCC(O)(CC)C(C)=N | 57 ± 1 | -26 ± 1